Computed reactant, transition state and product (gas phase, electronic energies; ±0.6 kcal/mol)

CO/C(O)=C1\CN(N)CC1O → COC(=O)C1=CCN(N)C1.O (loss of water)

23
reactant, positions in Å
C 2.86 -0.36 2.26
O 1.70 0.29 1.73
C 0.74 -0.50 1.23
O 0.76 -1.77 1.69
C -0.17 -0.06 0.36
C -0.16 1.21 -0.43
N -0.79 0.78 -1.68
N -1.28 1.83 -2.49
C -1.90 -0.07 -1.24
C -1.27 -0.95 -0.16
O -0.77 -2.20 -0.65
H 3.54 0.44 2.52
H 3.31 -1.02 1.52
H 2.61 -0.94 3.15
H 0.26 -2.31 1.05
H 0.84 1.60 -0.61
H -0.76 2.01 0.04
H -0.50 2.22 -3.00
H -1.66 2.57 -1.90
H -2.31 -0.64 -2.07
H -2.70 0.54 -0.79
H -2.00 -1.23 0.60
H -0.12 -1.99 -1.33

23
transition state, 21 kcal/mol above the reactant
C 2.83 -0.44 2.32
O 1.74 0.26 1.71
C 0.74 -0.51 1.25
O 0.78 -1.77 1.44
C -0.26 0.09 0.51
C -0.17 1.28 -0.39
N -0.81 0.76 -1.62
N -1.29 1.75 -2.52
C -1.91 -0.06 -1.14
C -1.29 -0.78 0.02
O -0.53 -2.20 -0.57
H 3.53 0.33 2.62
H 3.29 -1.12 1.61
H 2.49 -1.00 3.19
H 0.10 -2.22 0.31
H 0.85 1.61 -0.59
H -0.74 2.15 -0.02
H -0.50 2.09 -3.05
H -1.65 2.55 -1.99
H -2.30 -0.71 -1.92
H -2.74 0.56 -0.76
H -1.94 -1.33 0.70
H 0.02 -1.86 -1.29

23
product, -17 kcal/mol relative to the reactant
C 2.86 -0.13 2.13
O 1.86 0.35 1.22
C 0.99 -0.58 0.80
O 1.05 -1.74 1.16
C -0.00 -0.00 -0.11
C -0.04 1.43 -0.55
N -0.95 1.37 -1.69
N -1.65 2.56 -1.99
C -1.87 0.25 -1.46
C -1.05 -0.67 -0.62
O -0.91 -3.73 0.61
H 3.48 0.73 2.36
H 3.45 -0.91 1.65
H 2.39 -0.53 3.02
H -0.17 -3.16 0.84
H 0.93 1.83 -0.85
H -0.43 2.08 0.25
H -1.03 3.16 -2.52
H -1.90 3.05 -1.13
H -2.20 -0.18 -2.40
H -2.77 0.57 -0.90
H -1.29 -1.71 -0.43
H -0.52 -4.58 0.41

Changing bonds at start, saddle and product (Å; atoms numbered as listed): O4–H15 0.97, 1.39, 1.90; C10–O11 1.44, 1.72, 3.30; O11–H15 1.99, 1.09, 0.97


CC1(Cl)OC1=C=C=O → CC1(Cl)C(=O)C1=C=O ([1,3] shift of a group)

11
reactant, positions in Å
C 0.90 0.73 1.22
C -0.41 0.54 0.53
Cl -1.77 0.31 1.60
O -0.69 1.46 -0.59
C -0.56 0.15 -0.85
C -0.61 -0.64 -1.89
C -0.48 -1.93 -2.03
O -0.39 -3.05 -2.34
H 1.14 -0.17 1.79
H 0.84 1.57 1.90
H 1.68 0.90 0.48

11
transition state, 19 kcal/mol above the reactant
C 0.94 0.61 1.16
C -0.35 0.35 0.49
Cl -1.66 -0.09 1.43
O -0.59 1.78 -1.09
C -0.53 0.54 -0.95
C -0.54 -0.52 -1.81
C -0.65 -1.80 -1.69
O -0.74 -2.97 -1.74
H 1.29 -0.33 1.61
H 0.81 1.33 1.97
H 1.67 0.97 0.44

11
product, -11 kcal/mol relative to the reactant
C 0.99 0.42 1.10
C -0.32 0.21 0.39
Cl -1.67 -0.10 1.49
O -0.99 1.86 -1.48
C -0.65 0.88 -0.89
C -0.34 -0.52 -0.95
C -0.56 -1.66 -1.54
O -0.74 -2.65 -2.11
H 1.26 -0.47 1.65
H 0.90 1.25 1.79
H 1.77 0.64 0.37

Bond lengths, start to saddle to product (Å; atoms in order): C2–O4 1.48, 2.14, 2.58; C2–C6 2.71, 2.46, 1.52


CSC(C)[NH3+] → CC=[NH2+].CS (loss of methanethiol)

15
reactant, positions in Å
C -0.11 -1.61 -1.11
C 0.15 -0.35 -0.31
N -0.36 0.84 -1.12
S -0.70 -0.40 1.26
C 0.16 0.90 2.16
H -1.18 -1.80 -1.20
H 0.33 -1.55 -2.10
H 0.33 -2.46 -0.59
H 1.21 -0.17 -0.17
H -1.37 0.74 -1.25
H 0.09 0.89 -2.04
H -0.20 1.71 -0.63
H -0.02 1.89 1.74
H 1.23 0.69 2.21
H -0.25 0.88 3.16

15
transition state, 30 kcal/mol above the reactant
C 1.27 0.47 -1.46
C 0.13 0.34 -0.49
N -1.03 -0.40 -1.06
S 0.54 -0.85 0.87
C -0.45 -0.21 2.24
H 1.58 -0.50 -1.84
H 0.97 1.09 -2.30
H 2.13 0.94 -0.98
H -0.18 1.29 -0.06
H -0.62 -1.36 -0.03
H -1.92 0.07 -0.94
H -0.91 -0.64 -2.04
H 0.06 0.66 2.64
H -1.45 0.04 1.92
H -0.48 -0.99 2.99

15
product, 10 kcal/mol relative to the reactant
C 1.15 0.50 -1.92
C -0.16 0.83 -1.36
N -1.26 0.40 -1.86
S 0.42 -0.80 1.31
C -0.26 -0.58 2.98
H 1.09 -0.23 -2.72
H 1.61 1.42 -2.29
H 1.79 0.12 -1.12
H -0.24 1.50 -0.52
H 0.06 -2.08 1.14
H -2.16 0.65 -1.46
H -1.27 -0.23 -2.65
H -0.05 0.45 3.26
H -1.33 -0.75 2.99
H 0.24 -1.24 3.67

Changing bonds at start, saddle and product (Å; atoms numbered as listed): C2–S4 1.78, 1.86, 3.19; N3–H10 1.02, 1.46, 4.10; S4–H10 2.83, 1.55, 1.34